Partners for N=C=NCCl: lowest computed barriers found (gas phase, electronic energies; relative to separate molecules; products apart, ions in contact; ±0.02 eV)

barrier and reaction energy in eV
N,N-dimethylvinylamine → C=NC#N.CC(Cl)N(C)C   0.41   -0.32
formic acid → N=C(NCCl)OC=O   0.56   -0.77
hydroxyborane → OBN/C=N/CCl   0.62   -2.62
hydrogen chloride → N/C(Cl)=N/CCl   0.68   -0.82
methyl vinyl ether → COC(C)N(C#N)CCl   0.99   -1.17
2-methoxybutadiene → C=C/C(C)=[O+]/C.C=NC#N.[Cl-]   1.11   +0.82
phenol → N=C(NCCl)C1C=CC=CC1=O   1.17   -0.37
dimethylborane → CB(C)C(Cl)N=C=N.[H][H]   1.25   +0.08
hydrogen fluoride → N/C(F)=N/CCl   1.27   -0.78
performic acid → N#CN(CCl)C(O)OO   1.33   -0.25
hydrogen sulfide → N/C(S)=N/CCl   1.34   -1.00
1,3-butadiene → N=C1CC=CCN1CCl   1.38   -1.72
silane → [SiH3]N/C=N/CCl   1.48   -1.86